Isomers by computed energy, kcal/mol (electronic energies, gas phase; best shapes found; ±0.6 kcal/mol)

| isomer | energy |
|---|---|
| CC(CS)CC=C=O | 0.0 |
| C#COCC(C)CS | 38.8 |
| CC1CO[C]CSC1 | 47.2 |